Loss of ethane, calculated (electronic energies, gas phase; products apart; closed-shell steps only; machine-learned potential)

barrier, reaction energy in kcal/mol
- CCC(S)C(C)=C=O → CC.CC(=C=O)C=S: 79.0 ± 0.6, 12.2 ± 0.6
- C=C(CC)B(C)C(C)(S)CC → C=C(CC)B(C)C(C)=S.CC: 79.8 ± 0.8, 13.5 ± 0.8
- CCC(F)(S)COC → CC.COCC(F)=S: 90.8 ± 2.1, 19.3 ± 0.6
- CCOCN(C)C(C)C → CC.CC(C)N(C)C=O: 91.8 ± 2.1, -14.9 ± 0.6
- CCC1(NC)CO[SiH2]CN1 → CC.CNC1=NC[SiH2]OC1: 94.5 ± 0.7, 5.5 ± 0.7